Calculated relative energies of isomers, eV (gas phase, electronic energies; best shapes found; machine-learned potential)

| isomer | energy |
|---|---|
| O=C1CCC(O)C=C1Br | 0.00 |
| OC1=CC(Br)=C(O)CC1 | 0.09 ± 0.03 |
| O=C1CC[C@H]2O[C@H]2[C@@H]1Br | 0.52 ± 0.03 |
| C=C(Br)C(=O)CCC=O | 0.53 ± 0.03 |
| CCC(=O)/C(Br)=C\C=O | 0.56 ± 0.03 |
| OC1=C(Br)[C@H]2O[C@H]2CC1 | 0.76 ± 0.03 |

| isomer | energy |
|---|---|
| Cc1ccc(/C=N\O)cc1 | 0.00 |
| Cc1ccc([C]NO)cc1 | 1.68 ± 0.03 |
| CC1=CC/C(=C\N=O)C=C1 | 1.74 ± 0.09 |

| isomer | energy |
|---|---|
| O=C(S)C(Cl)=C=C=S | 0.00 |
| OC(=S)C(Cl)=C=C=S | 0.14 ± 0.02 |
| O=C1SC(S)=C=C1Cl | 0.72 ± 0.02 |
| O=C([S-])/C(Cl)=C/C#[S+] | 0.79 ± 0.09 |
| [O-]C1=C(Cl)C(=C=[SH+])S1 | 1.31 ± 0.02 |

| isomer | energy |
|---|---|
| C/C=C1/C(=O)CON=C1Cl | 0.00 |
| C=CC1=C(Cl)NOCC1=O | 0.19 ± 0.03 |
| C=CC1=C(O)CON=C1Cl | 0.28 ± 0.03 |
| O=C1CONC2(Cl)CC=C12 | 0.92 ± 0.03 |
| C=C[C@]12C(=O)CON1[C@H]2Cl | 1.14 ± 0.03 |